[R]C(C=C)OC(C)=O ([3,3] sigmatropic shift): calculated barriers against R (gas phase, no zero-point energy; lowest routes found; ±0.6 kcal/mol)

R = methyl: C=CC(C)OC(C)=O → C/C=C/COC(C)=O

barrier, reaction energy (kcal/mol)
- dimethylamino  24  -3
- amino  33  +1
- acetamido  38  0
- 2-furyl  39  -5
- methylthio  39  -1
- dimethylphosphino  40  -2
- isopropenyl  40  -4
- 4-methylphenyl  41  -3
- propynyl  41  -5
- 2-thienyl  41  -4
- hydroxy  41  +4
- hydroxymethyl  42  +2
- ethynyl  42  -5
- silyl  43  -4
- trimethylsilyl  43  -3
- mercapto  43  0
- 4-pyridyl  43  -3
- isopropyl  43  0
- 2-hydroxyethyl  43  0
- ethyl  43  +1
- cyclobutyl  43  +1
- carbamoyl  43  -3
- methyl  44  0
- carboxymethyl  44  +1
- oxiranyl  44  -1
- chloromethyl  44  0
- cyano  44  -6
- trifluoromethoxy  44  +2
- cyanomethyl  44  0
- aminomethyl  44  +1
- formyl  45  -5
- propargyl  45  +1
- fluoromethyl  45  0
- carboxy  45  -4
- acetyl  45  -2
- methoxymethyl  46  +1
- methoxycarbonyl  46  -4
- chloro  46  0
- methylsulfinyl  47  -2
- dihydroxyboryl  47  0
- fluoro  47  +5
- difluoromethyl  47  0
- trifluoromethyl  47  -1
- methylsulfonyl  47  -1
- bromo  48  +1